Easiest reactions found, calculated (gas phase, electronic energies; products apart; from a machine-learned potential, ±0.6 kcal/mol)

From C=C(C)N(C)C(C)(O)P

| product | reaction energy (kcal/mol) | barrier (kcal/mol) |
|---|---|---|
| CC(=O)P.CN=C(C)C | -1.9 | 23.8 |
| C=C(C)N(C)C(C)=O.P | -8.3 | 36.3 |
| C=C(C)NC.CC(O)=P | +4.9 | 44.7 |
| C=C(C)N(C)C(=C)P.O | +9.3 | 48.0 |
| C[C@H]1CP[C@](C)(O)N1C | -25.5 | 53.8 |
| C=C(C)N(C)C(C)=P.O | +1.9 | 54.7 |